Isomers by computed energy, kcal/mol (gas phase, no zero-point energy; best shapes found)

isomer,energy
COC1=CC=NC1=O,0.0
OC1=NC=CC12CO2,9.8 ± 2.1
CO/C([C]O)=C/C#N,51.3 ± 2.1
COC1=C(O)N=C=C1,65.2 ± 2.1

---

isomer,energy
CN(C=O)C(C)(N)CN,0.0
CN1[C@@H](N)OC[C@@]1(C)N,7.5 ± 0.6
CN(C=N)C(C)(N)CO,12.0 ± 0.6
COC(N)N(C)C(C)=N,15.6 ± 0.6
CNC(N)OCC(C)=N,19.3 ± 0.6
C=C(N)COC(N)NC,23.0 ± 0.6